Easiest reactions found, calculated (electronic energies, gas phase; closed-shell steps only; from a machine-learned potential, ±1.4 kJ/mol)

From C=CC1(C#CC)CC1
1. C=C=C1C(C)C12CC2; ΔE 95 kJ/mol; barrier 248 kJ/mol